Calculated relative energies of isomers, kcal/mol (electronic energies, gas phase; best shapes found)

isomer,energy
C/C=C(\C=N\C)N=C=S,0.0
C/C=C(/C=N/C)N=C=S,0.1 ± 0.6
CC1C(N=C=S)=CN1C,18.5 ± 0.6
C[C@@H]1/C(=N/C=S)[C@H]2CN12,37.8 ± 0.6
C=CN(C)C=C=NC=S,46.7 ± 0.6

---

isomer,energy
N=C(C=S)CSN,0.0
NC1=C([S-])[NH2+]SC1,7.1 ± 0.5
NSCC(N)=C=S,9.2 ± 0.5
N=[S+]C/C(N)=C/[S-],20.5 ± 2.1

---

isomer,energy
CC(=O)Oc1ccc([SiH3])cc1,0.0
C=C(O)Oc1ccc([SiH3])cc1,24.6 ± 0.8
CC(=O)OC1=C[C@@H]2[SiH2][C@@H]2C=C1,39.1 ± 0.8

---

isomer,energy
CC#[N+][B-](F)(F)F,0.0
C/C(F)=N/B(F)F,20.2 ± 0.5
C=C=[NH+][B-](F)(F)F,23.7 ± 0.5

---

isomer,energy
CC[C@@H]1NS[C@@](C)(O)S1,0.0
C[C@@H]1CS[C@](C)(SN)O1,2.0 ± 0.6
C/C=C/SC(C)(O)SN,13.1 ± 0.6

---

isomer,energy
CC(=N)[C@H]1C[C@@H](F)C1,0.0
CC(N)=C1CC(F)C1,4.0 ± 0.6
C[C@@]1(N)[C@@H]2[C@H](F)C[C@@H]21,16.1 ± 0.6
C=C([NH3+])[C-]1CC(F)C1,69.8 ± 0.6

---

isomer,energy
COC(=O)CC(=O)/N=C/C(F)(F)F,0.0
CO/C(O)=C/C(=O)/N=C/C(F)(F)F,7.6 ± 0.9
COC1(O)CC(=O)N=C1C(F)(F)F,8.9 ± 0.9
COC(=O)/C=C(O)\N=C\C(F)(F)F,10.5 ± 0.9
C=C(OC)OC(N=C=O)C(F)(F)F,19.9 ± 0.9

---

isomer,energy
N[C@@H](Cl)O[C@H]1CS1,0.0
NC(Cl)O/C=C/S,5.0 ± 0.5
C=C(S)OC(N)Cl,5.4 ± 0.5

---

isomer,energy
BN/C=C(/C)N,0.0
[BH2-]=CNC(C)=[NH2+],36.7 ± 0.4
B[C@@H]1N[C@]1(C)N,47.5 ± 0.4

---

isomer,energy
C=CCc1cccc(C(N)=O)c1,0.0
C=C/C=C1/C=CC=C(C(N)=O)C1,23.2 ± 0.8
C=C[C@@H]1[C@@H]2C=CC=C(C(N)=O)[C@H]12,34.0 ± 0.8